Calculated reactions, lowest barriers found (gas phase, no zero-point energy; reactants and products apart; closed-shell steps only; machine-learned potential)

reactant: CC(=N)CO.FC(=S)C1CC1
product: CC[C@@H]1S[C@@]1(F)OCC(C)=N
barrier: 242 ± 3 kJ/mol
reaction energy: -74 ± 3 kJ/mol

reactant: CC(=N)CO.FC(=S)C1CC1
product: CC(=N)COSC(F)C1CC1
barrier: 281 ± 4 kJ/mol
reaction energy: 26 ± 3 kJ/mol

* * *

reactant: [BH3-]O/C(C=C)=[O+]\C
product: BO/C(=C\C)OC
barrier: 81 ± 2 kJ/mol
reaction energy: -88 ± 2 kJ/mol

reactant: [BH3-]O/C(C=C)=[O+]\C
product: [BH3-][O+]1CC=C1OC
barrier: 272 ± 2 kJ/mol
reaction energy: 176 ± 2 kJ/mol

* * *

reactant: CC(C)S.N=C[C@@H]1C[C@@H]1F
product: CC(C)S[C@@H](N)[C@@H]1C[C@@H]1F
barrier: 133 ± 3 kJ/mol
reaction energy: -75 ± 3 kJ/mol

reactant: CC(C)S.N=C[C@@H]1C[C@@H]1F
product: CC(C)(S)[C@H](N)[C@@H]1C[C@@H]1F
barrier: 320 ± 9 kJ/mol
reaction energy: -79 ± 3 kJ/mol

reactant: CC(C)S.N=C[C@@H]1C[C@@H]1F
product: CC(C)SC=N.FC1CC1
barrier: 344 ± 3 kJ/mol
reaction energy: -2 ± 3 kJ/mol

* * *

reactant: O[C@@]1([C@H]2CO2)CCO1
product: O=C(CCO)C1CO1
barrier: 174 ± 1 kJ/mol
reaction energy: -60 ± 1 kJ/mol

reactant: O[C@@]1([C@H]2CO2)CCO1
product: C=C(O)C1CO1.C=O
barrier: 214 ± 1 kJ/mol
reaction energy: 63 ± 1 kJ/mol

reactant: O[C@@]1([C@H]2CO2)CCO1
product: C1=C(C2CO2)OC1.O
barrier: 314 ± 1 kJ/mol
reaction energy: 115 ± 1 kJ/mol

* * *

reactant: [BH3-]OC(=[OH+])COC
product: BOC(O)COC
barrier: 86 ± 2 kJ/mol
reaction energy: -87 ± 2 kJ/mol

reactant: [BH3-]OC(=[OH+])COC
product: C=O.[BH3-][OH+]C(=C)O
barrier: 315 ± 2 kJ/mol
reaction energy: 163 ± 2 kJ/mol

reactant: [BH3-]OC(=[OH+])COC
product: [BH3-][OH+]/C(O)=C/OC
barrier: 332 ± 2 kJ/mol
reaction energy: 150 ± 2 kJ/mol

* * *

reactant: O[SiH2]C(O)O
product: O.O=C[SiH2]O
barrier: 194 ± 1 kJ/mol
reaction energy: 49 ± 1 kJ/mol

reactant: O[SiH2]C(O)O
product: O.OC1O[SiH2]1
barrier: 211 ± 2 kJ/mol
reaction energy: 176 ± 1 kJ/mol

reactant: O[SiH2]C(O)O
product: O[C@@H]1O[Si@@H]1O.[H][H]
barrier: 247 ± 2 kJ/mol
reaction energy: 75 ± 2 kJ/mol

reactant: O[SiH2]C(O)O
product: O[C@@H]1O[Si@H]1O.[H][H]
barrier: 250 ± 1 kJ/mol
reaction energy: 79 ± 1 kJ/mol

reactant: O[SiH2]C(O)O
product: O=C[SiH](O)O.[H][H]
barrier: 278 ± 2 kJ/mol
reaction energy: -45 ± 1 kJ/mol

reactant: O[SiH2]C(O)O
product: O=CO.[H][H].[OH+]=[SiH-]
barrier: 286 ± 1 kJ/mol
reaction energy: 207 ± 1 kJ/mol

reactant: O[SiH2]C(O)O
product: O=C(O)[SiH2]O.[H][H]
barrier: 339 ± 2 kJ/mol
reaction energy: 27 ± 1 kJ/mol